Easiest reactions found, calculated (gas phase, electronic energies; reactants and products apart; closed-shell steps only; from a machine-learned potential, ±0.6 kcal/mol)

{
 "reactant": "C=C=C(S)C(=C)CN",
 "reactions_kcal_mol": [
  {
   "product": "C=C1CC(CN)=C1S",
   "barrier": 33,
   "reaction_energy": -9,
   "type": "ring closure (ring of 4)"
  },
  {
   "product": "C=C1S/C1=C(\\C)CN",
   "barrier": 42,
   "reaction_energy": -3
  },
  {
   "product": "C=CC(=S)C(=C)CN",
   "barrier": 46,
   "reaction_energy": -16,
   "type": "[1,3] hydrogen shift"
  },
  {
   "product": "C#C/C(S)=C(\\C)CN",
   "barrier": 49,
   "reaction_energy": -1,
   "type": "[1,5] hydrogen shift"
  }
 ]
}
{
 "reactant": "C=CC(C)CN(C)O",
 "reactions_kcal_mol": [
  {
   "product": "C[C@H]1CN(C)O[C@@H]1C",
   "barrier": 53,
   "reaction_energy": -14
  },
  {
   "product": "C=CC(C)CN=C.O",
   "barrier": 59,
   "reaction_energy": -21,
   "type": "loss of water"
  },
  {
   "product": "C=CC(C)/C=N/C.O",
   "barrier": 60,
   "reaction_energy": -24,
   "type": "loss of water"
  },
  {
   "product": "CC1CCON(C)C1",
   "barrier": 66,
   "reaction_energy": -15
  },
  {
   "product": "C[C@H]1CN(O)C[C@@H]1C",
   "barrier": 93,
   "reaction_energy": -18
  },
  {
   "product": "C=CC(C)C.CN=O",
   "barrier": 106,
   "reaction_energy": 22
  }
 ]
}
{
 "reactant": "[BH3-][N+]#CS(C)(=O)=O",
 "reactions_kcal_mol": [
  {
   "product": "CS(=O)(=O)C1=[NH+][BH2-]1",
   "barrier": 30,
   "reaction_energy": -3
  },
  {
   "product": "CS1(=O)=C=[NH+][BH2-]O1",
   "barrier": 36,
   "reaction_energy": -17
  },
  {
   "product": "[BH3-][N+]#CS(=C)(=O)O",
   "barrier": 65,
   "reaction_energy": 43,
   "type": "[1,3] hydrogen shift"
  }
 ]
}
{
 "reactant": "C/C=C(/F)C(C)O",
 "reactions_kcal_mol": [
  {
   "product": "C=C/C(F)=C(/C)O.[H][H]",
   "barrier": 70,
   "reaction_energy": 32,
   "type": "loss of hydrogen"
  },
  {
   "product": "CC#CC(C)O.F",
   "barrier": 73,
   "reaction_energy": 24,
   "type": "loss of hydrogen fluoride"
  },
  {
   "product": "C=C/C(F)=C\\C.O",
   "barrier": 73,
   "reaction_energy": 11,
   "type": "loss of water"
  },
  {
   "product": "CC=C=C(C)O.F",
   "barrier": 77,
   "reaction_energy": 22,
   "type": "loss of hydrogen fluoride"
  },
  {
   "product": "C/C=C(/F)C(C)=O.[H][H]",
   "barrier": 91,
   "reaction_energy": 21,
   "type": "loss of hydrogen"
  }
 ]
}
{
 "reactant": "CNC(=N)/C(=N/O)NO",
 "reactions_kcal_mol": [
  {
   "product": "CNC(=N)C(=N)N=O.O",
   "barrier": 40,
   "reaction_energy": -2,
   "type": "loss of water"
  },
  {
   "product": "C/N=C(N)\\C(=N\\O)NO",
   "barrier": 53,
   "reaction_energy": 8,
   "type": "[1,3] hydrogen shift"
  }
 ]
}
{
 "reactant": "C=C1C[Si]1(F)P.CC1=COSC1",
 "reactions_kcal_mol": [
  {
   "product": "C=C1C[Si](F)(P)O/C=C(/C)CS1",
   "barrier": 16,
   "reaction_energy": -101
  },
  {
   "product": "C=C1CSO[C@H]1C[C@H]1C[Si@@]1(F)P",
   "barrier": 28,
   "reaction_energy": -29,
   "type": "addition"
  },
  {
   "product": "C=C1CSO[C@H]1C[C@@H]1C[Si@]1(F)P",
   "barrier": 29,
   "reaction_energy": -29,
   "type": "addition"
  },
  {
   "product": "C[C@H]1CSO[C@@H]1CC1=C[Si@@]1(F)P",
   "barrier": 31,
   "reaction_energy": -32,
   "type": "addition"
  },
  {
   "product": "CC1=CSO[C@H]1C[C@H]1C[Si@]1(F)P",
   "barrier": 31,
   "reaction_energy": -33,
   "type": "addition"
  }
 ]
}